Hydrogen transfer between molecules, calculated reaction energy (electronic energies, gas phase; relative to the pair in contact; products in contact; ±0.03 eV)

(reaction energy; eV)
CC(=N)c1ccc(N)cc1.[NH4+]>>CC(=N)c1ccc([NH3+])cc1.N  -0.07
CS(=O)CC=N.[F-]>>CS(=O)/C=C/[NH-].F  -0.07
C[S-].N=CCC=O>>CS.N=C/C=C\[O-]  -0.34
CC(=N)c1ccc(C#N)cc1.C[O-]>>CC(=N)c1[c-]cc(C#N)cc1.CO  0.14
CC(=N)c1ccc(C)cc1.[OH-]>>CC(=N)c1[c-]cc(C)cc1.O  0.23
CC(=O)[O-].N#CCC=N>>CC(=O)O.N#C[CH-]C=N  0.29
CC(=N)C=O.[O-]O>>C=C([NH-])C=O.OO  -0.14
CC(=N)c1ccc(F)cc1.C[O-]>>C/C([NH-])=C1/C=C=C(F)C=C1.CO  0.44
C[S-].N=CCC1CO1>>CS.[NH-]/C=C\C1CO1  0.55
C[S-].N=CCCF>>CS.[NH-]/C=C/CF  0.58